Computed activation energies (gas phase, electronic energies; closed-shell steps only)

**C[C@]12CN=CC[C@H]1C[C@H]2O**
  C[C@]12CN[C@@H]3C[C@H]1C[C@H]2O3   barrier 47.3 ± 0.7 kcal/mol
  C=CO.CC1=CCC=NC1   barrier 67.3 ± 2.1 kcal/mol  (retro-[2+2] cycloaddition)
  C[C@@H]1CC=NC[C@]1(C)C=O   barrier 79.4 ± 0.7 kcal/mol
  C[C@@H]1CN=CC[C@H]1CC=O   barrier 79.8 ± 0.7 kcal/mol
  CC1=CN=CCC1C[CH-][OH2+]   barrier 87.2 ± 0.7 kcal/mol
  C[C@H]1C[C@H]2OC=NC[C@@]12C   barrier 101.4 ± 0.7 kcal/mol

**OCCC(F)Br**
  Br.OC/C=C/F   barrier 55.8 ± 0.5 kcal/mol  (loss of hydrogen bromide)
  F.OC/C=C/Br   barrier 68.3 ± 0.4 kcal/mol  (loss of hydrogen fluoride)
  C=CC(F)Br.O   barrier 69.8 ± 0.4 kcal/mol  (loss of water)
  C=CF.OCBr   barrier 70.0 ± 0.5 kcal/mol
  OCC(F)CBr   barrier 77.5 ± 0.5 kcal/mol
  C=O.CC(F)Br   barrier 97.0 ± 0.5 kcal/mol  (loss of formaldehyde)

**CC(=O)CS[C@H]1O[C@H]1O**
  CC(=O)C/[S+]=C/C([O-])O   barrier 48.8 ± 0.6 kcal/mol  (ring opening)
  C=C(C)O.OC1OC1=S   barrier 57.6 ± 0.6 kcal/mol
  CC(=O)C[SH+][CH-]OC=O   barrier 58.9 ± 0.6 kcal/mol
  C/C([O-])=C/[S+]=C/C(O)O   barrier 62.8 ± 0.6 kcal/mol
  C=C(O)CS[C@H]1O[C@H]1O   barrier 70.6 ± 0.7 kcal/mol  ([1,3] hydrogen shift)

**C#CCC/N=C(/CP)CBC**
  C#CCCN/C(=C\P)CBC   barrier 57.1 ± 0.8 kcal/mol  ([1,3] hydrogen shift)

**C/C=C(\CC)[C@H](N)[C@@H](C)F**
  C=CF.CCC(=CN)CC   barrier 62.8 ± 0.7 kcal/mol
  C.C=CC(=C)[C@H](N)[C@@H](C)F   barrier 84.3 ± 2.1 kcal/mol  (loss of methane)
  C/C=C\CC.CC(F)C=N   barrier 104.7 ± 0.7 kcal/mol
  CC[C@@H]1[C@H](N)[C@H](F)C[C@H]1C   barrier 109.7 ± 0.7 kcal/mol

**C=CCC(C)(N)/C=N\CC**
  C=C(N)/C=N\CC.C=CC   barrier 56.0 ± 0.7 kcal/mol  (loss of propene)
  CC/N=C\C1(C)CCCN1   barrier 97.0 ± 0.7 kcal/mol

**C=C(F)C(O[SiH3])SC**
  C/C(F)=C\O[SiH3].C=S   barrier 43.6 ± 0.6 kcal/mol
  C/C(F)=C/O[SiH3].C=S   barrier 46.6 ± 0.6 kcal/mol
  CS[C@H]1O[SiH2]C[C@H]1F   barrier 60.4 ± 0.6 kcal/mol
  C=CC(O[SiH2]F)SC   barrier 65.9 ± 0.6 kcal/mol
  C#CC(O[SiH3])SC.F   barrier 80.5 ± 0.6 kcal/mol  (loss of hydrogen fluoride)
  C=C=C(O[SiH3])SC.F   barrier 81.5 ± 0.6 kcal/mol  (loss of hydrogen fluoride)

**O=CSC1C[SiH2]CSC1**
  C1=C[SiH2]CSC1.OC=S   barrier 48.8 ± 0.6 kcal/mol
  C1=CSC[SiH2]C1.OC=S   barrier 51.4 ± 0.6 kcal/mol
  SC1C[SiH2]CSC1.[C-]#[O+]   barrier 64.1 ± 0.6 kcal/mol  (loss of carbon monoxide)
  S=C1C[SiH2]CSC1.[C-]#[O+].[H][H]   barrier 67.8 ± 0.6 kcal/mol
  C[Si@H]1C[C@@H](SC=O)CS1   barrier 71.1 ± 0.6 kcal/mol
  [CH]S[C@H]1CSC[Si@@H](O)C1   barrier 79.7 ± 2.1 kcal/mol